Isomers by computed energy, eV (electronic energies, gas phase; best shapes found; machine-learned potential)

CNC(=O)[C@@H]1C[C@@H](C)O1 < CNC1=C[C@@H](C)O[C@@H]1O ≈ C/N=C1/CC(C)OCO1 ≈ C/N=C1\C[C@@H](C)O[C@@H]1O < CN[C@@]12C[C@@H](C)O[C@@H]1O2 < CN[C@@]1(C=O)C[C@@H](C)O1 < C=CC[C@@]1(NC)O[C@H]1O
0.00, 0.20 ± 0.03, 0.20 ± 0.03, 0.20 ± 0.03, 0.78 ± 0.03, 0.85 ± 0.03, 1.32 ± 0.03

---

C=C=C(CC=N)N=S < [S-]N=C=C1CC=[NH+]C1 < C/C=N/CC#CN=S < C=CNCC#CN=S < C=CN1CC1=C=NS
0.00, 0.27 ± 0.09, 0.37 ± 0.09, 0.61 ± 0.09, 0.73 ± 0.09

---

C=C=C(F)C(C)=N < C=C=C1NC1(C)F < C=C=[C-]/[NH+]=C(\C)F
0.00, 1.05 ± 0.02, 1.98 ± 0.02

---

CCN1[C@@H](C)C=C[C@@H]1Cl < CCN1C=C(Cl)CC1C < C=C(Cl)/C=N\C(C)CC < CC/N=C/[C@@]1(Cl)C[C@@H]1C
0.00, 0.18 ± 0.03, 0.75 ± 0.03, 0.80 ± 0.03